Substituent effects on [R]CC(=O)F with hydrazine, computed (gas phase, no zero-point energy; reactants and products apart; lowest routes found; from a machine-learned potential, ±0.6 kcal/mol)

R = methoxycarbonyl: COC(=O)CC(=O)F.NN → COC(=O)CC(=O)NN.F

| R | barrier (kcal/mol) | reaction energy (kcal/mol) |
|---|---|---|
| formyl | 9.8 | -15.4 |
| fluoro | 12.8 | -16.7 |
| oxiranyl | 17.1 | -14.4 |
| methyl | 17.3 | -11.2 |
| chloro | 17.3 | -16.7 |
| carboxy | 18.1 | -16.4 |
| ethynyl | 19.0 | -15.9 |
| methoxycarbonyl | 19.0 | -16.0 |
| methoxy | 22.3 | -15.4 |
| trimethylsilyl | 22.9 | -11.6 |
| ethyl | 23.5 | -12.0 |
| methylsulfinyl | 24.1 | -19.2 |